Easiest reactions found, calculated (gas phase, no zero-point energy; reactants and products apart; closed-shell steps only)

From C=C1CN(C#CBr)C1(C)C

| product | barrier (kJ/mol) | reaction energy (kJ/mol) | kind |
|---|---|---|---|
| C=C(C)C(=C)CN=C=CBr | 142 ± 3 | -101 ± 3 |  |
| CC1(C)CC12CN=C=C2Br | 330 ± 3 | 77 ± 9 |  |

From C/C=N\C=N\N

| product | barrier (kJ/mol) | reaction energy (kJ/mol) | kind |
|---|---|---|---|
| C=C/N=C\NN | 133 ± 2 | 22 ± 2 | [1,5] hydrogen shift |

From CC[C@H](C)OC[C@@H](C)F

| product | barrier (kJ/mol) | reaction energy (kJ/mol) | kind |
|---|---|---|---|
| C=CCC.CC(F)CO | 297 ± 3 | 74 ± 3 |  |
| C[C@@H]1[C@H](C)CO[C@H]1C.F | 366 ± 3 | -12 ± 3 | loss of hydrogen fluoride |
| C.C/C=C/OCC(C)F | 386 ± 9 | 81 ± 3 | loss of methane |
| CC(C)COCC(C)F | 435 ± 3 | 7 ± 3 |  |

From CC(C)=C=C=S.O[C@]1(S)C[C@H]1Cl

| product | barrier (kJ/mol) | reaction energy (kJ/mol) | kind |
|---|---|---|---|
| CC(C)(C=C=S)S[C@@]1(O)C[C@H]1Cl | 124 ± 4 | -123 ± 4 | addition |
| CC(C)C#CSS[C@@]1(O)C[C@H]1Cl | 145 ± 4 | -91 ± 4 | addition |
| CC(C)=C1C(=S)C[C@](O)(S)[C@@H]1Cl | 216 ± 4 | -278 ± 4 |  |

From CN[C@](C)(O)[C@H](O)C#CBr

| product | barrier (kJ/mol) | reaction energy (kJ/mol) | kind |
|---|---|---|---|
| CC(=O)C(O)C#CBr.CN | 187 ± 3 | 71 ± 3 | loss of methylamine |
| C/N=C(/C)C(O)C#CBr.O | 268 ± 3 | 81 ± 3 | loss of water |
| CN[C@](C)(O)[C@@H]1O/C1=C/Br | 335 ± 3 | 14 ± 3 |  |
| CN[C@]1(C)O[C@@H](Br)C=C1O | 364 ± 3 | -166 ± 3 |  |

From CN1CCCC1(N=O)C(=O)F

| product | barrier (kJ/mol) | reaction energy (kJ/mol) | kind |
|---|---|---|---|
| C/N=C/CC/C(=N\O)C(=O)F | 144 ± 3 | -42 ± 3 |  |
| CN1CCC=C1C(=O)F.N=O | 160 ± 3 | 91 ± 3 |  |
| CN=O.O=C(F)C1=NCCC1 | 266 ± 3 | 43 ± 3 |  |
| C/N=C/CC/C(N=O)=C(\O)F | 303 ± 3 | 91 ± 3 |  |

From CNCC(=O)CC=N

| product | barrier (kJ/mol) | reaction energy (kJ/mol) | kind |
|---|---|---|---|
| CN1CC(=O)CC1N | 178 ± 2 | -55 ± 2 |  |
| CNCC(=O)/C=C\N | 234 ± 2 | -45 ± 2 | [1,3] hydrogen shift |
| CN[C@H]1C(=O)C[C@@H]1N | 269 ± 9 | 25 ± 2 |  |
| CNC/C(O)=C/C=N | 279 ± 2 | 10 ± 2 | [1,3] hydrogen shift |
| CN/C=C(/O)CC=N | 287 ± 2 | 39 ± 2 | [1,3] hydrogen shift |
| C#N.CNCC(C)=O | 405 ± 3 | 30 ± 2 | loss of hydrogen cyanide |

From CN1N=CC2N=C21

| product | barrier (kJ/mol) | reaction energy (kJ/mol) | kind |
|---|---|---|---|
| C/N=N/C=C\C#N | 9 ± 2 | -204 ± 2 |  |
| CN1[C]N=CC=N1 | 52 ± 2 | -109 ± 2 | ring opening |